Lowest calculated barriers found (gas phase, no zero-point energy; reactants and products apart; from a machine-learned potential, ±0.8 kcal/mol)

Start: N/C(Cl)=C(/F)Cl.O=CCC[SiH3]

| product | barrier (kcal/mol) | reaction energy (kcal/mol) | kind |
|---|---|---|---|
| N=C(Cl)[C@@](F)(Cl)[C@H](O)CC[SiH3] | 24.9 | -25.2 | addition |
| OC(CC[SiH3])N/C(Cl)=C(/F)Cl | 37.1 | -13.1 | addition |
| N=C(Cl)C(F)(Cl)OCCC[SiH3] | 43.2 | -20.4 | addition |
| O=CCC[SiH2]N/C(Cl)=C(/F)Cl.[H][H] | 50.2 | -9.0 |  |